Lowest calculated barriers found (gas phase, electronic energies; products apart; ±0.03 eV)

reaction, barrier, reaction energy (eV)
CCC[C@@](C)(O)[C@]1(O)CC1=S >> C=C(S)C(=O)C(C)(O)CCC  0.62  -1.24
CCC[C@@](C)(O)[C@]1(O)CC1=S >> CCCC(C)=O.OC1=C(S)C1  1.94  1.19
CCC[C@@](C)(O)[C@]1(O)CC1=S >> CC/C=C(\C)C1(O)CC1=S.O  2.93  0.63
CCC[C@@](C)(O)[C@]1(O)CC1=S >> C=C(CCC)C1(O)CC1=S.O  3.26  0.70
CCC[C@@](C)(O)[C@]1(O)CC1=S >> CC(=O)C1(O)CC1=S.CCC  3.61  0.43
CCC[C@@](C)(O)[C@]1(O)CC1=S >> C.CCCC(=O)C1(O)CC1=S  3.76  0.34